Computed barriers and reaction energies (gas phase, electronic energies; products apart; closed-shell steps only)

C[Si](C)(C)[CH:1](/C=C\S(C)(=O)=[O:3])[CH:2]=O → C[Si](C)(C)/[CH:1]=C/C=S(C)(=O)[O:3][CH:2]=O ([1,5] shift of a group): broken C1-C2; formed C2-O3; ΔE 1.67 ± 0.04 eV; Ea = 2.53 ± 0.04 eV

C[Si](C)(C)C(C=O)/C=C\S(=O)([CH3:1])=[O:2] → C[Si](C)(C)C(C=O)/C=C\S(=O)(=[CH2:1])[OH:2] ([1,3] hydrogen shift): broken C1-H3; formed O2-H3; ΔE 2.05 ± 0.04 eV; Ea = 2.85 ± 0.04 eV

C[Si](C)(C)C(C=O)/C=[CH:1]\S(C)(=O)=[O:2] → C[Si](C)(C)C(C=O)C=[C:1]=S(C)(=O)[OH:2] ([1,3] hydrogen shift): broken C1-H3; formed O2-H3; ΔE 2.44 ± 0.04 eV; Ea = 2.87 ± 0.04 eV

C[Si](C)(C)[CH:1](C=O)/C=C\[S:2](=O)(=O)[CH3:3] → C[Si](C)(C)/[C:1](C=O)=C/C=[S:2](=O)=O.[CH4:3] (loss of methane): broken C1-H4, S2-C3; formed C3-H4; ΔE 1.42 ± 0.04 eV; Ea = 3.70 ± 0.04 eV

C[Si](C)(C)C(C=O)/[CH:2]=[CH:1]\S(=O)(=O)[CH3:3] → C[Si](C)(C)[C@H](C=O)[CH2:2][C@@H:1]1S(=O)(=O)[CH2:3]1 (rearrangement): broken C3-H4; formed C1-C3, C2-H4; ΔE 0.85 ± 0.04 eV; Ea = 3.75 ± 0.10 eV

C[Si](C)(C)[CH:3](C=[O:4])/[CH:2]=[CH:1]\S(C)(=O)=O → C[Si](C)(C)[C:3]1=C[O:4][CH:2]1[CH2:1]S(C)(=O)=O (rearrangement): broken C3-H5; formed C1-H5, C2-O4; ΔE 0.86 ± 0.04 eV; Ea = 4.02 ± 0.04 eV

---

F[CH2:4]/C=[CH:1]\C[CH:2]=[O:3] → F/[CH:4]=C/[C@@H:1]1C[C@@H:2]1[OH:3] (rearrangement): broken C4-H5; formed C1-C2, O3-H5; ΔE 0.66 ± 0.02 eV; Ea = 1.79 ± 0.02 eV

O=C[CH2:1]/C=C\[CH2:2][F:3] → O=C/[CH:1]=C/C=[CH2:2].[FH:3] (loss of hydrogen fluoride): broken C1-H4, C2-F3; formed F3-H4; ΔE 0.17 ± 0.02 eV; Ea = 2.43 ± 0.02 eV

O=[CH:2][CH2:1]/C=C\[CH2:3]F → F/[CH:3]=C/C=[CH2:1].O=[CH2:2] (loss of formaldehyde): broken C1-C2, C3-H4; formed C2-H4; ΔE 1.10 ± 0.02 eV; Ea = 2.67 ± 0.02 eV

F[CH2:4]/C=C\[CH2:1][CH:2]=[O:3] → F/[CH:4]=C/C=[CH:1]\[CH2:2][OH:3] (rearrangement): broken C1-H5, C4-H6; formed C2-H5, O3-H6; ΔE 0.29 ± 0.02 eV; Ea = 2.92 ± 0.02 eV

FC/[CH:1]=[CH:2]\C[CH:3]=[O:4] → FC[C@@H:1]1[C@@H:2]2C[C@@H:3]2[O:4]1 (rearrangement): formed C1-O4, C2-C3; ΔE 1.29 ± 0.02 eV; Ea = 3.02 ± 0.09 eV